Calculated relative energies of isomers, kJ/mol (electronic energies, gas phase; best shapes found)

| isomer | energy |
|---|---|
| C=C(/C=C\Cc1cccs1)C(=O)OC | 0 |
| COC(=O)[C@@H]1C[C@H]1/C=C\c1cccs1 | 2 ± 4 |
| CO/C([O-])=C/C/C=C\C=C1/C=CC=[S+]1 | 191 ± 9 |